Loss of hydrogen fluoride, calculated barrier and reaction energy (gas phase, no zero-point energy; products apart, ions in contact; closed-shell steps only; from a machine-learned potential, ±0.5 kcal/mol)

barrier, reaction energy in kcal/mol
- CCC(O)(F)COC → CCC(=O)COC.F: 45.4, 11.7
- CSC(C)(F)CN → C=C(CN)SC.F: 50.2, 15.3
- CC([NH3+])F → C=C[NH3+].F: 74.4, 6.7
- CO/N=C(/C)F → C=C=NOC.F: 74.6, 33.5